Calculated relative energies of isomers, eV (gas phase, no zero-point energy; best shapes found; machine-learned potential)

| isomer | energy |
|---|---|
| C/N=C(/Cc1ccc(OC)cc1)OC | 0.00 |
| CN/C(=C\c1ccc(OC)cc1)OC | 0.23 ± 0.04 |
| C=N[C@]1(OC)C[C@@]12C=CC(OC)=CC2 | 2.01 ± 0.04 |

---

| isomer | energy |
|---|---|
| CCC(C#N)(C#N)CO | 0.00 |
| CCC(=C=NCO)C#N | 0.92 ± 0.03 |
| CCC(=C=N)C1=NC1O | 2.14 ± 0.03 |

---

| isomer | energy |
|---|---|
| CNSCC=O | 0.00 |
| CN1SCC1O | 0.29 ± 0.02 |
| CN1SC1CO | 0.53 ± 0.02 |

---

| isomer | energy |
|---|---|
| C[C@H]1CCC(O)(O)[C@@]1(C)F | 0.00 |
| OC1(O)CCCCCC1F | 0.20 ± 0.03 |
| C[C@H]1CC[C@](O)([C@@H](C)F)O1 | 0.25 ± 0.03 |
| C=CCCC(O)(O)C(C)F | 0.86 ± 0.03 |

---

| isomer | energy |
|---|---|
| CC/C(=N/CNC(C)=O)OC | 0.00 |
| C/C=C(\NCNC(C)=O)OC | 0.28 ± 0.03 |
| CC/C(=[NH+]/C/N=C(/C)[O-])OC | 1.68 ± 0.03 |

---

| isomer | energy |
|---|---|
| CC1(Br)COC(=O)C1=O | 0.00 |
| O=C1OCC(CBr)C1=O | 0.03 ± 0.03 |
| CC(Br)(C=O)C(=O)C=O | 0.81 ± 0.03 |
| C=C(Br)COC(=O)C=O | 0.91 ± 0.03 |
| C=C(Br)COC(O)=C=O | 2.64 ± 0.03 |